Computed barriers for different R in [R]CC(=O)OC(C)=O with methylamine (addition) (gas phase, electronic energies; relative to separate molecules; lowest routes found; ±0.8 kcal/mol)

R = isopropyl: CC(=O)OC(=O)CC(C)C.CN → CNC(C)(O)OC(=O)CC(C)C

| R | barrier (kcal/mol) | reaction energy (kcal/mol) |
|---|---|---|
| methoxymethyl | 26.7 | -12.5 |
| mercapto | 28.4 | -11.1 |
| isopropyl | 27.8 | -10.8 |
| dimethylphosphino | 31.4 | -10.4 |
| methyl | 30.5 | -11.4 |